Lowest calculated barriers found (electronic energies, gas phase; reactants and products apart; closed-shell steps only)

reaction, reaction energy, barrier (kcal/mol)
C=C1CCC2=C(N)CC12F -> C=C(N)C1=C(F)C(=C)CC1 | -21.1 ± 0.7 | 31.7 ± 0.7
C1=CC=CC=1.FN1N2NN12 -> FN1N2N(C3C=CC=C3)N12 | -88.4 ± 0.7 | 9.3 ± 2.1
CB/C(=C/N)O/C=C/F -> CB[C@@]1(C=N)O[C@@H]1CF | 10.3 ± 0.6 | 47.0 ± 0.7
N/N=C1/CSN1 -> N=C1CSN1N | 0.2 ± 0.4 | 34.2 ± 2.0
N/N=C1/CSN1 -> NNC12[CH-][S+]1N2 | 16.3 ± 0.5 | 77.3 ± 0.4
C[Si](C)(C)CC#CN=N -> C#CC[Si](C)(C)C.N#N | -58.5 ± 0.6 | 62.7 ± 0.7
C[Si](C)(C)CC#CN=N -> C=C=C=NN[Si](C)(C)C | -12.3 ± 0.6 | 68.2 ± 0.6
C[Si](C)(C)CC#CN=N -> C[Si](C)(C)CC(=N)C#N | -62.0 ± 0.6 | 74.8 ± 0.6
C[C@@H]1C(=S)[C@]12NCCO2 -> C/C=C(\[S-])C1=[NH+]CCO1 | -28.1 ± 0.6 | 6.1 ± 0.6
C[C@@H]1C(=S)[C@]12NCCO2 -> CC1C(=S)/C1=N\CCO | 13.1 ± 0.6 | 69.6 ± 0.6